[1,3] shift of a group, calculated reaction energy and barrier (gas phase, no zero-point energy; closed-shell steps only; machine-learned potential)

(reaction energy, barrier; kcal/mol)
C=CC(C)([SiH3])C(=C)C | C=C/C(C)=C(/C)C[SiH3] | -7.2 ± 0.6 | 42.8 ± 0.6
O=C1CC(=S)CS1 | C=C1OC(=S)CS1 | 17.1 ± 0.5 | 87.0 ± 0.5
O=C=C1CCS1 | O=C1CCC1=S | -7.7 ± 0.4 | 39.4 ± 2.0
C=CN1C(O)N1[SiH3] | OC1N=CCN1[SiH3] | -48.7 ± 0.5 | 39.6 ± 2.1
CC1(C([SiH3])=S)CC1 | CC1=C([SiH3])SCC1 | -26.0 ± 0.5 | 41.2 ± 2.1
C#COOC(=C)C | C=C(C)OC=C=O | -81.3 ± 0.3 | 4.2 ± 0.3
C=C1CC(=C=O)N(O)S1 | C=C1CC(C(=O)O)=NS1 | -73.7 ± 0.6 | 21.1 ± 0.6
C=CSC(=S)Br | S=CCC(=S)Br | 0.7 ± 0.4 | 51.3 ± 0.5
CC(Cl)=C=C(C)CCl | CC#CC(C)(Cl)CCl | 0.1 ± 0.6 | 50.3 ± 0.6
C=N/N=C(\Cl)OC | C=NN(C)C(=O)Cl | -19.3 ± 0.5 | 53.8 ± 0.5
C#C[C@H]1CC2=C[C@@H]1CO2 | C#C[C@H]1C[C@@]12C=CCO2 | -54.9 ± 2.0 | 20.3 ± 2.1
C/N=C/[P+](C)(C)C(C)=O | CC(=O)/[N+](C)=C\P(C)C | 1.8 ± 0.6 | 19.2 ± 0.6
NCCC#CN=O | N#CC(=O)CCN | -87.0 ± 0.5 | 64.7 ± 0.5
NC1=CC(Cl)C1=C=S | NC1=CC=C1C(=S)Cl | 4.0 ± 0.6 | 35.7 ± 0.6
N#C/C(=C\Cl)C(S)ON | N#C/C(=C/ON)C(S)Cl | -1.1 ± 0.6 | 44.8 ± 0.7